Reactions found by calculation (gas phase, electronic energies; relative to separate molecules; products apart, ions in contact; closed-shell steps only)

reactant: CC1(C)CC(Br)=N[CH2:1][CH:2]1[NH2:3]
product: CC1(C)CC(Br)=N[CH:1]=[CH:2]1.[NH3:3]
bonds: broken C1–H4, C2–N3; formed N3–H4
barrier: 63.6 ± 0.7 kcal/mol
reaction energy: 13.6 ± 0.7 kcal/mol

reactant: C[C:1]1(C)[CH2:2]C(Br)=N[CH2:3][CH:4]1N
product: BrC(N=[CH2:3])=[CH2:2].C[C:1](C)=[CH:4]N
bonds: broken C1–C2, C3–C4
barrier: 67.8 ± 0.7 kcal/mol
reaction energy: 50.8 ± 0.7 kcal/mol

reactant: CC1(C)C([NH2:3])CN=[C:2](Br)[CH2:1]1
product: CC(C)(C1CN=[C:2](Br)[NH:3]1)[CH3:1]
bonds: broken C1–C2, N3–H4; formed C1–H4, C2–N3
barrier: 91.5 ± 0.7 kcal/mol
reaction energy: 1.3 ± 0.7 kcal/mol

reactant: C[C:1]1(C)CC(Br)=NC[CH:2]1[NH2:3]
product: C[CH:1](C)C/C(Br)=N\C[CH:2]=[NH:3]
bonds: broken C1–C2, N3–H4; formed C1–H4
barrier: 102.6 ± 0.7 kcal/mol
reaction energy: 18.9 ± 0.7 kcal/mol

reactant: CC1(C)CC(Br)=N[CH2:1][CH:2]1[NH2:3]
product: CC(C)(C/C(Br)=N\[CH3:1])[CH:2]=[NH:3]
bonds: broken C1–C2, N3–H4; formed C1–H4
barrier: 103.8 ± 0.7 kcal/mol
reaction energy: 19.9 ± 0.7 kcal/mol

---

reactant: C[C@H:4]1C=C(F)C[C@H:3]1[CH2:2][BH2:1]
product: C[CH:4](/C=C(/F)C[CH:3]=[CH2:2])[BH2:1]
bonds: broken B1–C2, C3–C4; formed B1–C4
barrier: 46.1 ± 0.6 kcal/mol
reaction energy: 19.3 ± 0.6 kcal/mol

reactant: BC[C@@H]1[CH2:1]C(F)=C[C@@H:2]1[CH3:3]
product: BCC1[CH:1]=C(F)C=[CH:2]1.[CH4:3]
bonds: broken C1–H4, C2–C3; formed C3–H4
barrier: 83.1 ± 0.6 kcal/mol
reaction energy: 22.4 ± 0.6 kcal/mol

---

reactant: COC(F)=[C:1]=O.N[CH:2](N=O)NS
product: CO/C(F)=[CH:1]\[O-].N/[C:2](N=O)=[NH+]/S
bonds: broken C2–H3; formed C1–H3
barrier: 30.6 ± 2.2 kcal/mol
reaction energy: -12.3 ± 2.2 kcal/mol